Calculated reaction energies (gas phase, electronic energies; products apart; closed-shell steps only; machine-learned potential, ±0.6 kcal/mol)

reaction, reaction energy (kcal/mol)
CCC1(F)OC=C1OC >> CC/C(F)=C(\C=O)OC  -19
CCC1(F)OC=C1OC >> CC[C@@]1(F)O[C@H](C)C1=O  -34
CCC1(F)OC=C1OC >> C#COC.CCC(=O)F  +7
[BH3-]O/C(C)=[O+]\CS(C)(=O)=O >> BOC(=C)OCS(C)(=O)=O.[H][H]  +17
[BH3-]O/C(C)=[O+]\CS(C)(=O)=O >> BOC(C)=O.CS(C)(=O)=O  -33
[BH3-]O/C(C)=[O+]\CS(C)(=O)=O >> [BH3-]O/C(C)=[O+]\C=S(C)(=O)O  +48
[BH3-]O/C(C)=[O+]\CS(C)(=O)=O >> [BH3-][OH+]C1(C)OCS(=C)(=O)O1  +56
[BH3-]O/C(C)=[O+]\CS(C)(=O)=O >> [BH3-]O/C(C)=[O+]\CS(=C)(=O)O  +47
[BH3-]O/C(C)=[O+]\CS(C)(=O)=O >> [BH3-][OH+]C1(C)OC=S(C)(=O)O1  +66
COCN(O)C#N >> COCN=C=NO  +7
COCN(O)C#N >> COCN1OC1=N  +10
COCN(O)C#N >> COC(O)NC#N  -49
COCN(O)C#N >> C=O.CN=C=NO  +19
COCN(O)C#N >> N=C1COCN1O  -17
CC(=O)CCNC(=O)C(N)CC(=O)O >> C[C@@]1(O)CCN=C([C@H](N)CC(=O)O)O1  +12
CC(=O)CCNC(=O)C(N)CC(=O)O >> C=C(C)O.C=NC(=O)C(N)CC(=O)O  +50
CC(=O)CCNC(=O)C(N)CC(=O)O >> CC(=O)CCNC1=C(N)CC(O)(O)O1  +36
CC(=O)CCNC(=O)C(N)CC(=O)O >> C=NC(=O)C(N)CC(=O)O.CC(C)=O  +39
COCOPOC >> C=O.COPOC  +16
COCOPOC >> COC.COP=O  -7
COCOPOC >> COCO[PH](C)=O  -33
COCOPOC >> COC=O.COP  +15
COCOPOC >> COP1COCO1.[H][H]  +11
CSC(N)C(=O)NCCc1ccccc1 >> CS[C@@H](N)C(=O)N1CC[C@H]2C=CC=C[C@@H]21  +29
C#CCCCN=[N+]=[N-] >> C#CCCC=N.N#N  -52
C#CCCCN=[N+]=[N-] >> C#CCC=C.[N-]=[N+]=N  +20
C#CCCCN=[N+]=[N-] >> C#CCC/C=N/N=N  +11
CC(C)(C)C(CS)NN >> CC(C)(C)/C=C\S.NN  +20
CC(C)(C)C(CS)NN >> CC(C)(C)C(=N)CS.N  -17
CC(C)(C)C(CS)NN >> CC(C)(C)/C=N\N.CS  +14
CC(C)(C)C(CS)NN >> C=S.CC(C)(C)CNN  +28
CC(C)(C)C(CS)NN >> CC(C)C.N/N=C/CS  +10